Isomers by computed energy, kJ/mol (gas phase, electronic energies; best shapes found; from a machine-learned potential, ±3 kJ/mol)

| isomer | energy |
|---|---|
| C=C(C[C@@H](O)F)[Si@@H](C)F | 0 |
| C=CCC(F)(F)O[SiH2]C | 81 |
| C[SiH2]C1COC(F)(F)C1 | 147 |
| C=C(CC(O)(F)F)[SiH2]C | 173 |